Computed reactions, easiest found (gas phase, no zero-point energy; reactants and products apart; closed-shell steps only)

# BC(F)C(=C)F.CC(N)(F)C=N
- B[C@@H](F)[C@@](C)(F)/N=C/[C@](C)(N)F: barrier 49.6 ± 0.8 kcal/mol; reaction energy -25.2 ± 0.8 kcal/mol
- B[C@@H](F)[C@@H](F)CN[C@](C)(F)C=N: barrier 60.6 ± 0.8 kcal/mol; reaction energy -12.4 ± 0.8 kcal/mol
- B[C@@H](F)[C@@](C)(F)N[C@](C)(F)C=N: barrier 65.1 ± 0.9 kcal/mol; reaction energy -19.4 ± 0.8 kcal/mol
- B[C@@H](F)[C@H](F)CC(=N)[C@](C)(N)F: barrier 99.3 ± 0.9 kcal/mol; reaction energy -28.6 ± 0.8 kcal/mol

* * *

# N[C@@H]1N[C@@]1(O)N=O
- NC1NC(O)=NO1: barrier 23.1 ± 0.6 kcal/mol; reaction energy -43.1 ± 0.5 kcal/mol
- N=C(N)/C(O)=N\O: barrier 34.1 ± 0.5 kcal/mol; reaction energy -39.9 ± 0.5 kcal/mol
- N=C[NH2+]/C(O)=N/[O-]: barrier 55.3 ± 0.7 kcal/mol; reaction energy +19.0 ± 0.5 kcal/mol

* * *

# C=C1CC(P)S1.NC1(F)CCC1
- FC1(NC[C@@H]2C[C@@H](P)S2)CCC1: barrier 59.9 ± 0.8 kcal/mol; reaction energy -14.4 ± 0.8 kcal/mol
- C[C@@]1(NC2(F)CCC2)C[C@H](P)S1: barrier 60.8 ± 0.8 kcal/mol; reaction energy -19.7 ± 0.8 kcal/mol
- C[C@@]1(NC2(F)CCC2)C[C@@H](P)S1: barrier 62.8 ± 0.8 kcal/mol; reaction energy -18.2 ± 0.8 kcal/mol
- N[C@@]1(F)CC[C@@H]1C[C@H]1C[C@@H](P)S1: barrier 98.5 ± 0.9 kcal/mol; reaction energy -22.3 ± 0.8 kcal/mol

* * *

# C=C(NN)C(C)(N)O
- C=C(NN)C(C)=O.N: barrier 37.6 ± 0.6 kcal/mol; reaction energy +5.0 ± 0.6 kcal/mol
- C=C(NN)C(C)=N.O: barrier 49.1 ± 0.6 kcal/mol; reaction energy +14.9 ± 0.6 kcal/mol
- C/C(=N/N)C(C)(N)O: barrier 60.4 ± 0.6 kcal/mol; reaction energy -8.8 ± 0.6 kcal/mol
- C=C(O)C(=C)NN.N: barrier 74.4 ± 0.6 kcal/mol; reaction energy +18.5 ± 0.6 kcal/mol
- C.C=C(NN)C(N)=O: barrier 76.3 ± 0.6 kcal/mol; reaction energy -2.3 ± 0.6 kcal/mol

* * *

# C=C=C(C)C(O)(F)CN
- C=C=C(C)C(=O)CN.F: barrier 44.2 ± 0.6 kcal/mol; reaction energy +8.4 ± 0.6 kcal/mol
- C#C/C(C)=C(/O)CN.F: barrier 59.0 ± 0.7 kcal/mol; reaction energy +16.9 ± 0.6 kcal/mol
- C=CC(C)(F)C(=O)CN: barrier 62.2 ± 0.6 kcal/mol; reaction energy -12.5 ± 0.6 kcal/mol
- CC#CC.N/C=C(\O)F: barrier 68.4 ± 0.6 kcal/mol; reaction energy +27.1 ± 0.6 kcal/mol
- C=C=CC.NCC(=O)F: barrier 81.5 ± 0.7 kcal/mol; reaction energy +10.5 ± 0.6 kcal/mol
- C=C=C(C)C(O)F.C=N: barrier 115.4 ± 0.6 kcal/mol; reaction energy +31.2 ± 0.6 kcal/mol

* * *

# C/C(O)=C1\NO1.COC#CO
- COC(=C=O)C(C)(O)[C-]1[NH2+]O1: barrier 23.4 ± 0.8 kcal/mol; reaction energy -18.3 ± 0.8 kcal/mol
- CO/C(=C\O)O/C(C)=C1/NO1: barrier 36.9 ± 0.8 kcal/mol; reaction energy -51.4 ± 0.8 kcal/mol

* * *

# C[C@@H]1[C@@H]2NCOC[C@@]1(NO)O2
- C/C=C(\COCNC=O)NO: barrier 39.9 ± 0.8 kcal/mol; reaction energy -9.8 ± 0.8 kcal/mol
- C=N[C@@H]1O[C@@](CO)(NO)[C@@H]1C: barrier 60.1 ± 0.8 kcal/mol; reaction energy +6.9 ± 0.8 kcal/mol
- COCN[C@@H]1O/C(=N\O)[C@@H]1C: barrier 104.1 ± 0.8 kcal/mol; reaction energy +4.5 ± 0.8 kcal/mol

* * *

# FC[C@@H]1N2C[C@]12Cl
- C=N/C(Cl)=C/CF: barrier 37.5 ± 0.5 kcal/mol; reaction energy -30.2 ± 0.5 kcal/mol
- C=C(Cl)/N=C\CF: barrier 40.9 ± 0.5 kcal/mol; reaction energy -27.2 ± 0.5 kcal/mol
- FCC(Cl)C1=NC1: barrier 56.2 ± 2.1 kcal/mol; reaction energy -11.0 ± 0.5 kcal/mol
- FCC1N=C1CCl: barrier 58.3 ± 2.1 kcal/mol; reaction energy -12.3 ± 0.5 kcal/mol
- C=C1N2CC12Cl.F: barrier 73.2 ± 0.5 kcal/mol; reaction energy +17.2 ± 0.5 kcal/mol
- F/C=C\C1(Cl)CN1: barrier 74.7 ± 0.6 kcal/mol; reaction energy -16.5 ± 0.5 kcal/mol
- CC1(Cl)N=C1CF: barrier 75.6 ± 2.1 kcal/mol; reaction energy -16.5 ± 0.5 kcal/mol

* * *

# CP(O)CC/C=C/Cl
- CP1CCC(CCl)O1: barrier 57.2 ± 0.6 kcal/mol; reaction energy -11.1 ± 0.6 kcal/mol
- CP1CCCC(Cl)O1: barrier 65.9 ± 0.6 kcal/mol; reaction energy -12.2 ± 0.6 kcal/mol
- C.O=PCC/C=C/Cl: barrier 71.2 ± 0.6 kcal/mol; reaction energy +20.1 ± 0.6 kcal/mol

* * *

# CC(=O)[O+](C)Cc1ccc(F)cc1
- CC(=O)[O+]1CC2=CCC(F)=CC2C1: barrier 91.2 ± 0.9 kcal/mol; reaction energy +14.0 ± 0.9 kcal/mol

* * *

# CO/N=C/OC(C)N
- CON(C=O)C(C)N: barrier 37.9 ± 0.6 kcal/mol; reaction energy -6.3 ± 0.6 kcal/mol
- C=CO/C=N/OC.N: barrier 76.7 ± 0.6 kcal/mol; reaction energy +25.9 ± 0.6 kcal/mol

* * *

# C=CC1=CC1OC
- C=CC1=CC1.C=O: barrier 45.9 ± 0.3 kcal/mol; reaction energy +13.6 ± 0.3 kcal/mol
- C=CC1C=C1.C=O: barrier 51.0 ± 0.3 kcal/mol; reaction energy +18.0 ± 0.3 kcal/mol
- C=CC1(OC)C=C1: barrier 54.7 ± 0.3 kcal/mol; reaction energy +4.0 ± 0.3 kcal/mol
- C/C=C1C=C/1OC: barrier 71.2 ± 0.3 kcal/mol; reaction energy +6.2 ± 0.3 kcal/mol